Calculated reaction energies (gas phase, electronic energies; reactants and products apart; ±3 kJ/mol)

CS(=O)(=O)c1ccc[nH]1.O
- CS(=O)(O)(O)c1ccc[nH]1: energy change +177 kJ/mol  (addition)
- CS(=O)(=O)C1(O)CC=CN1: energy change +25 kJ/mol  (addition)
- CS(=O)(=O)C1=CCC(O)N1: energy change +33 kJ/mol  (addition)
- CS(=O)(O)=C1NC=CC1O: energy change +243 kJ/mol  (addition)
- CO.O=[SH](=O)c1ccc[nH]1: energy change +104 kJ/mol

---

O.OCCc1ccc[nH]1
- O.OCCC1=NC=CC1: energy change +52 kJ/mol
- OCCC1(O)CC=CN1: energy change +27 kJ/mol  (addition)
- OCC[C@H]1NC=C[C@@H]1O: energy change +52 kJ/mol  (addition)
- OCCC1=CC(O)CN1: energy change +44 kJ/mol  (addition)